Calculated reaction path (gas phase, electronic energies; ±0.7 kcal/mol)

CC[C@@H]1O[C@@]1(F)/C(O)=N\F → CC[C@@H]1O[C@@]1(F)C(=O)NF ([1,3] hydrogen shift)

Start (Å)
C 0.7 1.5 -2.1
C -0.3 0.6 -1.4
C 0.1 0.3 -0.0
O 1.1 -0.8 0.1
C -0.2 -1.0 0.6
F -0.9 -1.9 -0.1
C -0.3 -1.2 2.0
O 0.5 -2.2 2.5
N -1.1 -0.6 2.9
F -1.9 0.3 2.1
H 1.7 0.9 -2.2
H 0.4 1.7 -3.1
H 0.9 2.4 -1.6
H -0.5 -0.3 -2.0
H -1.3 1.2 -1.4
H 0.3 1.1 0.6
H 0.3 -2.3 3.5

Saddle point (Å), 42.5 kcal/mol above the start
C 0.6 1.5 -2.2
C -0.4 0.5 -1.5
C 0.0 0.3 -0.1
O 1.2 -0.6 0.1
C -0.0 -1.1 0.5
F -0.6 -2.1 -0.2
C -0.2 -1.4 1.9
O 0.3 -2.4 2.5
N -0.6 -0.6 2.9
F -1.3 0.6 2.7
H 1.6 1.0 -2.2
H 0.3 1.7 -3.2
H 0.7 2.4 -1.6
H -0.5 -0.4 -2.0
H -1.4 1.0 -1.4
H 0.1 1.1 0.6
H -0.3 -1.7 3.6

Product (Å), 0.2 kcal/mol from the start
C 0.6 1.5 -2.1
C -0.4 0.6 -1.4
C 0.1 0.2 -0.0
O 1.2 -0.7 0.0
C -0.0 -1.1 0.5
F -0.6 -2.1 -0.3
C -0.1 -1.6 1.9
O 0.3 -2.6 2.3
N -0.4 -0.6 2.9
F -1.5 0.2 2.4
H 1.6 1.0 -2.2
H 0.3 1.7 -3.1
H 0.7 2.4 -1.6
H -0.5 -0.3 -2.0
H -1.4 1.1 -1.3
H 0.2 1.0 0.7
H -0.7 -1.0 3.7

Bond lengths, start to saddle to product (Å; atoms in order): O8–H17 0.97, 1.39, 2.42; N9–H17 2.26, 1.28, 1.01